Calculated reactions, lowest barriers found (electronic energies, gas phase; reactants and products apart; ±0.6 kcal/mol)

# C=C=CCF.C=CC(=C)C
1. C=C1CC(C)=CCC1CF; activation energy 24 kcal/mol, ΔE -57 kcal/mol  ([4+2] cycloaddition)

# C[Si](C)(C)CC(O)CO
1. C.C[Si]1(C)CC(O)CO1; activation energy 51 kcal/mol, ΔE -18 kcal/mol  (loss of methane)
2. C[Si](C)(C)/C=C/CO.O; activation energy 67 kcal/mol, ΔE 14 kcal/mol  (loss of water)
3. C[Si](C)(C)C/C=C/O.O; activation energy 75 kcal/mol, ΔE 11 kcal/mol  (loss of water)
4. C[Si](C)(C)C/C=C\O.O; activation energy 76 kcal/mol, ΔE 10 kcal/mol  (loss of water)
5. C=C(O)C[Si](C)(C)C.O; activation energy 77 kcal/mol, ΔE 6 kcal/mol  (loss of water)
6. C[Si](C)(C)C.O=CCO; activation energy 79 kcal/mol, ΔE 12 kcal/mol
7. C[Si](C)(C)O.OC1CC1; activation energy 81 kcal/mol, ΔE -2 kcal/mol
8. C=O.C[Si](C)(C)CCO; activation energy 94 kcal/mol, ΔE 23 kcal/mol  (loss of formaldehyde)
9. C.C=[Si](C)CC(O)CO; activation energy 96 kcal/mol, ΔE 52 kcal/mol  (loss of methane)